Calculated relative energies of isomers, kcal/mol (gas phase, no zero-point energy; best shapes found; ±0.6 kcal/mol)

CCC(O)N(C)CCl < CC(O)CN(C)CCl < C[C-](O)C[NH+](C)CCl
0, 3, 79

CN(C)SC(=O)C(N)=S < CN(C)SC(=[NH2+])C(=O)[S-] < CN(C)OC(=S)C(N)=S < CN(C)OC(=S)C(=N)S
0, 14, 34, 45

N[C@@H]1C[C@H](O)[C@@H](Cl)C1 < C[C@@H]1C[C@H](Cl)[C@@H](O)N1 ≈ C[C@@H]1C[C@H](Cl)[C@H](O)N1 < C[C@@H](N)C[C@H](Cl)C=O ≈ CC(=N)CC(Cl)CO < CC(N)C/C(Cl)=C\O
0, 2, 2, 10, 10, 19

COP(=O)(CCO)OC < COP1(O)(OC)CCO1 < COP(O)(=CCO)OC < COP1(O)(CCO)CO1
0, 20, 40, 50